Loss of isocyanic acid: 10 computed examples (gas phase, electronic energies; products apart; closed-shell steps only; machine-learned potential, ±3 kJ/mol)

barrier, reaction energy in kJ/mol
- C=CCCCCC(N)=O → C=CCCCC.N=C=O: 360, 68
- CCSCC(N)=O → CCSC.N=C=O: 361, 73
- C=C(C)CCCC(N)=O → C=C(C)CCC.N=C=O: 366, 71
- NC(=O)CCCCCO → CCCCCO.N=C=O: 359, 68
- NC(=O)CCCON=O → CCCON=O.N=C=O: 361, 67
- CS(=O)(=O)CCCC(N)=O → CCCS(C)(=O)=O.N=C=O: 374, 80
- NC(=O)CCCCC(=O)O → CCCCC(=O)O.N=C=O: 360, 67
- NC(=O)CCCCF → CCCCF.N=C=O: 364, 69
- NC(=O)CCCOC(F)(F)F → CCCOC(F)(F)F.N=C=O: 363, 71
- CP(C)(=O)CCCC(N)=O → CCCP(C)(C)=O.N=C=O: 392, 92